Reactions found by calculation (gas phase, electronic energies; relative to separate molecules; products in contact; machine-learned potential)

C[N+](Cc1occ[cH:2]1)=[CH2:1]>>CN1CC2=[O+]C=C[CH:2]2[CH2:1]1
formed C1–C2
Ea = 192 ± 3 kJ/mol; ΔE +132 ± 3 kJ/mol

C[N+:2](=[CH2:1])[CH2:3]c1occ[cH:4]1>>C1=C[CH2:4]C(=[CH2:3])O1.C[N+:2]#[CH:1]
broken C1–H5, N2–C3; formed C4–H5
Ea = 269 ± 3 kJ/mol; ΔE +166 ± 3 kJ/mol

C=[N+](C[c:2]1cc[cH:3]o1)[CH3:1]>>C=[N+]1C[C:2]2(C=C[CH2:3]O2)[CH2:1]1
broken C1–H4; formed C1–C2, C3–H4
Ea = 294 ± 3 kJ/mol; ΔE +92 ± 3 kJ/mol

C=[N+:1](Cc1ccc[o:3]1)[CH3:2]>>C=[N:1]Cc1ccc[o+:3]1[CH3:2]
broken N1–C2; formed C2–O3
Ea = 334 ± 3 kJ/mol; ΔE +205 ± 3 kJ/mol

CN(C)C=[CH2:2].N#CC(=O)[OH:1]>>C[N+](C)=C[CH3:2].N#CC(=O)[O-:1]
broken O1–H3; formed H3–C2
Ea = 15 ± 3 kJ/mol; ΔE -41 ± 3 kJ/mol

CN(C)[CH:4]=[CH2:3].N#[C:1][C:2](=O)O>>CN(C)[CH:4]([C:1]#N)[CH2:3][C:2](=O)O
broken C1–C2; formed C1–C4, C2–C3
Ea = 96 ± 3 kJ/mol; ΔE -138 ± 3 kJ/mol

C=CN(C)[CH3:2].O=C(O)C#[N:1]>>C=CN(C)[CH2:2][NH+:1]=C=C([O-])O
broken C2–H3; formed N1–C2, N1–H3
Ea = 300 ± 3 kJ/mol; ΔE +76 ± 3 kJ/mol

C=[CH:3]N(C)C.OC(C#[N:1])=[O:2]>>C=[C:3](N(C)C)[O:2]C(O)=C=[NH:1]
broken C3–H4; formed N1–H4, O2–C3
Ea = 377 ± 3 kJ/mol; ΔE +148 ± 3 kJ/mol

CC(=O)[CH2:2]C#[N:1].[CH:3]#[N:4]>>CC(=O)[CH:2]=C=[N:1][CH:3]=[NH:4]
broken C2–H5; formed N1–C3, H5–N4
Ea = 169 ± 2 kJ/mol; ΔE +53 ± 2 kJ/mol

C[C:3](=O)[CH2:2]C#[N:1].[CH:4]#[N:5]>>C[C:3](=O)/[N:5]=[CH:4]\[N:1]=C=[CH2:2]
broken C2–C3; formed N1–C4, C3–N5
Ea = 237 ± 2 kJ/mol; ΔE +62 ± 2 kJ/mol

CC([CH2:1]C#N)=[O:2].[CH:3]#[N:4]>>C/C(=[CH:1]\C#N)[O:2][N:4]=[CH2:3]
broken C1–H5; formed O2–N4, H5–C3
Ea = 253 ± 2 kJ/mol; ΔE +132 ± 2 kJ/mol

N#CCC([CH3:1])=[O:2].[CH:3]#[N:4]>>N#CCC(=[CH2:1])[O:2][N:4]=[CH2:3]
broken C1–H5; formed O2–N4, H5–C3
Ea = 264 ± 2 kJ/mol; ΔE +162 ± 2 kJ/mol

ClC[C:1]#[N:2].[SH2:3]>>ClC[C:1](=[NH:2])[SH:3]
broken S3–H4; formed C1–S3, N2–H4
Ea = 206 ± 1 kJ/mol; ΔE -43 ± 1 kJ/mol

ClCC#[N:1].[SH2:2]>>ClC[C][NH:1][SH:2]
broken S2–H3; formed N1–S2, N1–H3
Ea = 249 ± 1 kJ/mol; ΔE +161 ± 2 kJ/mol